Calculated reactions (gas phase, electronic energies; relative to separate molecules; closed-shell steps only)

{"reactant": "CCC#CCC(C)(C)N", "reactions_kj_mol": [{"product": "C=C=CCC.CC(C)=N", "barrier": 221, "error": 3}, {"product": "CCC#CC=C(C)C.N", "barrier": 271, "error": 3, "type": "loss of ammonia"}, {"product": "C=C(C)CC#CCC.N", "barrier": 305, "error": 3, "type": "loss of ammonia"}, {"product": "CC/C=C1\\CC(C)(C)N1", "barrier": 325, "error": 3}, {"product": "CCC1=CCC(C)(C)N1", "barrier": 342, "error": 3}, {"product": "C.CCC#CCC(C)=N", "barrier": 426, "error": 3, "type": "loss of methane"}]}

{"reactant": "C=CC1(F)CCON1", "reactions_kj_mol": [{"product": "C=CC1=NOCC1.F", "barrier": 163, "error": 2, "type": "loss of hydrogen fluoride"}, {"product": "C=CC1=CCON1.F", "barrier": 181, "error": 2, "type": "loss of hydrogen fluoride"}, {"product": "C=C=C1CCON1.F", "barrier": 197, "error": 2, "type": "loss of hydrogen fluoride"}, {"product": "C[C@H]1N2OCC[C@]12F", "barrier": 259, "error": 2}, {"product": "C[C@H]1N2OCC[C@@]12F", "barrier": 268, "error": 9}]}

{"reactant": "CC(F)=C=C1C(=S)ON1C", "reactions_kj_mol": [{"product": "C/N=C1/C(=O)S/C1=C(/C)F", "barrier": 78, "error": 9, "type": "[3,3] sigmatropic shift"}, {"product": "C/N=C1\\C(=O)S\\C1=C(/C)F", "barrier": 78, "error": 9, "type": "[3,3] sigmatropic shift"}, {"product": "C=NOC(=S)C#CC(C)F", "barrier": 241, "error": 3}]}

{"reactant": "C=NCOC[C@]1(F)O[C@@H]1O", "reactions_kj_mol": [{"product": "C=NCOCC(O)(F)C=O", "barrier": 160, "error": 3}, {"product": "C=NCOCC(=O)C(O)F", "barrier": 191, "error": 3}, {"product": "C=NC.O=C[C@]1(F)O[C@@H]1O", "barrier": 192, "error": 3}, {"product": "C=NCO/C=C(\\F)C(O)O", "barrier": 275, "error": 3}, {"product": "C=NCO/C=C(/F)C(O)O", "barrier": 302, "error": 3}]}

{"reactant": "CC[C@H](N)[C@H](F)OC", "reactions_kj_mol": [{"product": "CC/C(N)=C/OC.F", "barrier": 238, "error": 2, "type": "loss of hydrogen fluoride"}, {"product": "C/C=C/C(F)OC.N", "barrier": 312, "error": 2, "type": "loss of ammonia"}, {"product": "C.C/C=C/N.O=CF", "barrier": 374, "error": 2}, {"product": "CCC=N.COCF", "barrier": 464, "error": 2}]}

{"reactant": "O/C([SiH3])=C/SC1CC1", "reactions_kj_mol": [{"product": "C=CCC(O)([SiH3])C=S", "barrier": 224, "error": 2}, {"product": "O=C([SiH3])CSC1CC1", "barrier": 244, "error": 2, "type": "[1,3] hydrogen shift"}, {"product": "C1=CC1.OC([SiH3])C=S", "barrier": 270, "error": 2}, {"product": "C1CC1.OC(=[SiH2])C=S", "barrier": 301, "error": 2}, {"product": "O.[SiH2]=C=CSC1CC1", "barrier": 332, "error": 2, "type": "loss of water"}]}

{"reactant": "CB1SC1N=O.CC(O)SCCl", "reactions_kj_mol": [{"product": "CC(O)SC[S+]1C(N=O)[B-]1(C)Cl", "barrier": 96, "error": 4}]}

{"reactant": "C=CN(O)C(N)C(=C)CC", "reactions_kj_mol": [{"product": "CC/C(=C\\N)CC/C=N\\O", "barrier": 135, "error": 3, "type": "[3,3] sigmatropic shift"}, {"product": "CC/C(=C/N)CC/C=N\\O", "barrier": 144, "error": 3, "type": "[3,3] sigmatropic shift"}, {"product": "C=C(C=[NH2+])CC.C=C[N-]O", "barrier": 184, "error": 9, "type": "dissociation"}, {"product": "C=C=NO.CC/C(C)=C/N", "barrier": 257, "error": 3}, {"product": "C=C/N=C(\\N)C(=C)CC.O", "barrier": 275, "error": 3, "type": "loss of water"}]}

{"reactant": "C=C=C(NP)C(C)C", "reactions_kj_mol": [{"product": "C=C[C-]([NH+]=P)C(C)C", "barrier": 106, "error": 2, "type": "[1,4] hydrogen shift"}, {"product": "C=C/C(=N/P)C(C)C", "barrier": 214, "error": 2, "type": "[1,3] hydrogen shift"}, {"product": "C=C[C@]1(NP)C[C@H]1C", "barrier": 229, "error": 9}, {"product": "CC1=C(C(C)C)N1P", "barrier": 271, "error": 3}]}

{"reactant": "CC1(C)CC(N)SC1=O", "reactions_kj_mol": [{"product": "CC1(C)CC([S-])[NH2+]C1=O", "barrier": 149, "error": 3, "type": "[1,3] shift of a group"}, {"product": "CC(C)(CC=N)C(O)=S", "barrier": 166, "error": 3}, {"product": "CC(C)(/C=C/N)C(=O)S", "barrier": 211, "error": 3}, {"product": "CC(C)(CC=N)C(=O)S", "barrier": 225, "error": 3}, {"product": "CC(C)(C=O)CC(N)=S", "barrier": 265, "error": 3}, {"product": "CC(C)(C)C(=O)SC=N", "barrier": 450, "error": 3}]}

{"reactant": "C=C(NCO)C(=O)F", "reactions_kj_mol": [{"product": "C=O.CC(=N)C(=O)F", "barrier": 166, "error": 2, "type": "loss of formaldehyde"}, {"product": "C=C1NCOC1=O.F", "barrier": 173, "error": 2, "type": "loss of hydrogen fluoride"}, {"product": "C=C(N)C(=O)F.C=O", "barrier": 201, "error": 2, "type": "loss of formaldehyde"}, {"product": "C=NC(=C)C(=O)F.O", "barrier": 234, "error": 2, "type": "loss of water"}, {"product": "C=C=NCO.F.[C-]#[O+]", "barrier": 269, "error": 2}, {"product": "C/C(=N/CO)C(=O)F", "barrier": 289, "error": 2, "type": "[1,3] hydrogen shift"}]}

{"reactant": "O=NF.O=[O+][S-]", "reactions_kj_mol": [{"product": "O=N[O-].O=[S+]F", "barrier": 7, "error": 2}]}